Computed reactions and their energies (electronic energies, gas phase; reactants and products apart; ±2 kJ/mol)

Reactions of C=C=C(F)C(C)(C)O
  C=CC1(F)OC1(C)C   ΔE = -48 kJ/mol
  CC#CF.CC(C)=O   ΔE = 101 kJ/mol
  C=C(C)O.CC#CF   ΔE = 147 kJ/mol
  C=C=C(F)C(=C)C.O   ΔE = 51 kJ/mol
  C#CC(F)=C(C)C.O   ΔE = 43 kJ/mol
  CC1=C(F)C(C)(C)O1   ΔE = -13 kJ/mol

Reactions of C[C@]1(O)O[C@@H]1F.O=Cn1ncnc1F
  C[C@]1(O[C@H](O)n2ncnc2F)O[C@@H]1F   ΔE = -24 kJ/mol
  C[C@]1(O[C@]2(F)NC=NN2C=O)O[C@@H]1F   ΔE = -20 kJ/mol
  C[C@]1(Oc2ncnn2C=O)O[C@@H]1F.F   ΔE = -32 kJ/mol